Calculated relative energies of isomers, kJ/mol (gas phase, electronic energies; best shapes found; machine-learned potential)

COC1CC(=O)ON(O)C1  0
COC(CC=O)C[N+](=O)[O-]  32 ± 3
COC(CC=O)CON=O  48 ± 3
COC(/C=[N+](\[O-])O)CC=O  93 ± 3
COC(/C=[N+](/[O-])O)CC=O  98 ± 3

CC(F)CC=O  0
CC(F)/C=C\O  29 ± 2
CC(F)/C=C/O  33 ± 2
O[C@H]1C[C@@H](F)C1  61 ± 2

C/C(=C(\N)P)N(C)O  0
CN1O[C@@]1(C)[C@H](N)P  32 ± 2
C/C(=C(\[NH3+])[PH-])N(C)O  181 ± 2

O=C(F)CBr  0
O=C(Br)CF  38 ± 1
O=CC(F)Br  84 ± 1
O/C=C(/F)Br  121 ± 2
F[C@@H]1O[C@H]1Br  147 ± 2

CC1(C)CN=CC[SiH2]O1  0
CC(C)C1N=CC[SiH2]O1  1 ± 3
CC(C)=C/N=C\C[SiH2]O  20 ± 3
C=C(C)C/N=C\C[SiH2]O  43 ± 3
C=NCC[SiH2]OC(=C)C  96 ± 3
C=C/N=C/C(C)(C)O[SiH3]  103 ± 3

N#CC1SCC=C1CCl  0
C=CC(CCl)C(=S)C#N  89 ± 3
ClCC1=CCSC12C=N2  151 ± 3
N=C=CSCC=C=CCl  244 ± 3

C/N=C1/OCN=C1C  0
C=NC(=O)/C(C)=N\C  51 ± 2
C=NC1(C)C(=O)N1C  129 ± 2
C=[N+]=C(C)/C([O-])=N/C  177 ± 2

C=C(C=O)NCS  0
C=C(CO)/N=C/S  37 ± 2
C=NC(=C)C(O)S  54 ± 2
OC1C/C1=N/CS  143 ± 2
OC1C/C1=[NH+]/C[S-]  253 ± 2

C[C@H]1[C@H](N)SN[C@@H]1C  0
CC(=N)[C@@H](C)[C@H](N)S  8 ± 2
C/C(N)=C(/C)C(N)S  19 ± 2
CC(=N)[C@@H](C)[C@H]([NH3+])[S-]  60 ± 2

C/C=C(/C)C(=O)C=C=N  0
C/C=C(/C)C(=O)C#CN  63 ± 3
C/C=C(/C)C(O)=C=C=N  88 ± 3
C[C@H]1[C@]2(C)C(=O)[C@]12[C]N  221 ± 3